Isomers, calculated energies in kJ/mol (gas phase, electronic energies; best shapes found)

| isomer | energy |
|---|---|
| C/C(O)=C(\C)N=C=O | 0 |
| CC1=NC(O)CC1=O | 9 ± 2 |
| C=C1OC(O)N=C1C | 40 ± 2 |
| C=C(O)/C(C)=N\C=O | 78 ± 2 |

| isomer | energy |
|---|---|
| C[C@]1(N)C[C@H](N)OCO1 | 0 |
| CC(=N)OCOC(C)N | 34 ± 3 |
| CC(=N)CC(N)OCO | 43 ± 3 |
| CC(N)(CC=N)OCO | 51 ± 3 |

| isomer | energy |
|---|---|
| CC(C(=O)O)[N+](=O)[O-] | 0 |
| CC(ON=O)C(=O)O | 0 |
| C/C(C(=O)O)=[N+](\[O-])O | 18 ± 3 |

| isomer | energy |
|---|---|
| O=C(O)CCS | 0 |
| OC1(O)CCS1 | 96 ± 2 |
| OC(O)=CCS | 101 ± 2 |
| OC1CCSO1 | 121 ± 2 |
| OC1(O)CC1S | 164 ± 2 |

| isomer | energy |
|---|---|
| CC(=C=O)C(C)=C=CO | 0 |
| C[C@@H]1[C@@]2(C)C(=C=O)[C@@]12O | 126 ± 2 |
| C[C@H]1C(=O)[C@]1(C)C#CO | 132 ± 2 |

| isomer | energy |
|---|---|
| C=C/C(=C/C)C(N)=S | 0 |
| C=C/C(=C\C)C(N)=S | 3 ± 2 |
| CC1CC=C1C(N)=S | 26 ± 2 |
| NC(=S)[C@]12CC[C@H]1C2 | 47 ± 2 |
| CC1CC=C1C(=N)S | 79 ± 2 |
| C[C@H]1CC[C@]12SC2=N | 80 ± 2 |
| CC1C=C/C1=C(/N)S | 104 ± 2 |

| isomer | energy |
|---|---|
| C=CC(=C=O)C=C=NC | 0 |
| C=NC1=CC(=C=O)C1C | 6 ± 3 |
| C=N/C(C=C=C=O)=C\C | 16 ± 3 |
| C=NC1=CC(C(C)=O)=C1 | 99 ± 3 |

| isomer | energy |
|---|---|
| C#C/C(Cl)=C/C | 0 |
| C=CC#CCCl | 5 ± 2 |
| C/C=C\C#CCl | 18 ± 2 |
| CC=C=C=CCl | 35 ± 2 |

| isomer | energy |
|---|---|
| O=C1C=NC1(F)F | 0 |
| O=C1C(F)=NC1F | 12 ± 2 |
| O=C=C(F)/N=C/F | 47 ± 2 |
| [O-]/C(F)=C\[N+]#CF | 82 ± 2 |

| isomer | energy |
|---|---|
| O=C(O)C(CC(F)(F)F)B(O)O | 0 |
| OB(O)O/C(O)=C\CC(F)(F)F | 9 ± 4 |
| OB(O)C(CC(F)(F)F)=C(O)O | 65 ± 4 |
| OB1OC(O)(O)C1CC(F)(F)F | 121 ± 4 |